Computed barriers and reaction energies (gas phase, electronic energies; products apart)

reactant: N/[CH:1]=C(\CCC1C=C1)[CH2:2][Br:3]
product: N[CH:1](C(CCC1C=C1)=[CH2:2])[Br:3]
bonds: broken C2–Br3; formed C1–Br3
barrier: 109 ± 3 kJ/mol
reaction energy: 9 ± 3 kJ/mol

reactant: BrC/C(=C/[NH2:1])[CH2:2][CH2:3]C1C=C1
product: BrCC(C=[NH:1])=[CH2:2].C1=CC1[CH3:3]
bonds: broken N1–H4, C2–C3; formed C3–H4
barrier: 303 ± 9 kJ/mol
reaction energy: 89 ± 3 kJ/mol

reactant: CC(C)(C)CSSCC([NH2:1])=[O:2]
product: CC(C)(C)CSSCC(=[NH:1])[OH:2]
bonds: broken N1–H3; formed O2–H3
barrier: 202 ± 3 kJ/mol
reaction energy: 48 ± 3 kJ/mol

reactant: CC(C)(C)CSS[CH2:1]C(N)=[O:2]
product: CC(C)(C)CSS/[CH:1]=C(\N)[OH:2]
bonds: broken C1–H3; formed O2–H3
barrier: 254 ± 3 kJ/mol
reaction energy: 77 ± 3 kJ/mol

reactant: CC(C)(C)CSS[CH2:1][C:2](=O)[NH2:3]
product: CC(C)(C)CSS[CH:1]=[C:2]=O.[NH3:3]
bonds: broken C1–H4, C2–N3; formed N3–H4
barrier: 305 ± 3 kJ/mol
reaction energy: 153 ± 3 kJ/mol

reactant: CC(C)(C)CSS[CH2:1][C:2](=O)[NH2:3]
product: CC(C)(C)CSS[CH3:1].O=[C:2]=[NH:3]
bonds: broken C1–C2, N3–H4; formed C1–H4
barrier: 358 ± 3 kJ/mol
reaction energy: 68 ± 3 kJ/mol

reactant: OC1CC2=[C:1](O1)[CH2:2]2
product: OC1CC(=[CH2:2])[C:1]O1
bonds: broken C1–C2
barrier: 36 ± 1 kJ/mol
reaction energy: -93 ± 1 kJ/mol

reactant: C1C2=[C:3]1C[CH:2]([OH:1])[O:4]2
product: C1C(=[O:4])[CH:3]1C[CH:2]=[O:1]
bonds: broken O1–H5, C2–O4; formed C3–H5
barrier: 117 ± 1 kJ/mol
reaction energy: -179 ± 1 kJ/mol

reactant: C1C2=C1[CH2:3][CH:2]([OH:1])O2
product: C1C2=C1[CH:3]=[CH:2]O2.[OH2:1]
bonds: broken O1–C2, C3–H4; formed O1–H4
barrier: 274 ± 1 kJ/mol
reaction energy: 42 ± 1 kJ/mol